Calculated barriers (gas phase, electronic energies; relative to separate molecules; closed-shell steps only)

reaction, barrier (kcal/mol)
C#CCC(C=C)C=O>>C=C=CC/C=C/C=O,34.5 ± 0.3
C#CCC(C=C)C=O>>C=C=CO/C=C/C=C,51.2 ± 0.3
C#CCC(C=C)C=O>>C=C=C.C=C=CC=O,65.3 ± 0.3
C#CCC(C=C)C=O>>C=CC1(C=O)CC1=C,69.8 ± 2.0
C#CCC(C=C)C=O>>C=CC1C=C=COC1,74.0 ± 0.4
C#CCC(C=C)C=O>>C=C[C@H]1C=C=C[C@H]1O,82.5 ± 0.3
O=CC(/C=C/Cl)CCl>>C=C(C=O)/C=C/Cl.Cl,59.9 ± 0.6
O=CC(/C=C/Cl)CCl>>ClCC1=CC(Cl)OC1,61.5 ± 2.1
O=CC(/C=C/Cl)CCl>>O/C=C(/C=C/Cl)CCl,66.4 ± 0.6
O=CC(/C=C/Cl)CCl>>O=CC/C=C\C(Cl)Cl,68.3 ± 0.6
O=CC(/C=C/Cl)CCl>>O/C=C(\C=C\Cl)CCl,68.4 ± 0.6
O=CC(/C=C/Cl)CCl>>O=CC(Cl)C/C=C/Cl,70.8 ± 0.6
CC/C=C\C(C=O)CO>>C/C=C/[C@H]1[C@@H](O)[C@@H]1CO,38.6 ± 0.4
CC/C=C\C(C=O)CO>>C/C=C\[C@H]1[C@@H](O)[C@H]1CO,45.6 ± 0.4
CC/C=C\C(C=O)CO>>CC/C=C\[C@H]1CO[C@H]1O,53.8 ± 0.4
CC/C=C\C(C=O)CO>>C=C(C=O)/C=C\CC.O,58.3 ± 0.4
CC/C=C\C(C=O)CO>>CCC1CC(CO)=CO1,63.1 ± 0.4
CC/C=C\C(C=O)CO>>CC[C@H]1C[C@@H](C=O)CO1,73.5 ± 0.4
CC/C=C\C(C=O)CO>>CCC[C@H]1OC[C@H]1C=O,76.0 ± 0.4
C=N[C@](O)(NN=S)S[C@H](C)Cl>>C=NC(=O)NN=S.CC(S)Cl,40.1 ± 0.8
C=N[C@](O)(NN=S)S[C@H](C)Cl>>C=N/C(=N\N=S)SC(C)Cl.O,63.4 ± 0.8
C=CC(P)/C(C)=C/C>>C[C@H]1C[C@@H]2[C@H](P)[C@]12C,60.8 ± 2.1
C=CC(P)/C(C)=C/C>>C=C[C@]1(C)[C@@H](C)[C@@H]1P,65.7 ± 0.6
C=CC(P)/C(C)=C/C>>C#C.CC/C(C)=C\P,70.8 ± 0.6
C=CC(P)/C(C)=C/C>>CC1=C[C@H](P)C[C@H]1C,79.8 ± 2.1
CC(=O)CC(C=O)/C=C/c1ccco1>>C=C1C[C@H](C=O)C[C@H](c2ccco2)O1,57.5 ± 0.6
O=C=C1[C@@H]2B[C@H]12.O=Cc1ncsn1>>O=C=C1C=[BH-]C1[n+]1csnc1C=O,9.9 ± 0.9
O=C=C1[C@@H]2B[C@H]12.O=Cc1ncsn1>>O=C=C1[C@@H]2B(OCc3ncsn3)[C@H]12,13.4 ± 1.0
O=C=C1[C@@H]2B[C@H]12.O=Cc1ncsn1>>O=C=C1[C@@H]2B([C@H]3N=C(C=O)NS3)[C@H]12,61.0 ± 1.0
Br.COCOCOc1ccccc1>>COCOCOC1=CC=CCC1Br,40.0 ± 0.9
Br.COCOCOc1ccccc1>>COCOCOC1=CC(Br)CC=C1,42.9 ± 1.0
Br.COCOCOc1ccccc1>>COCOCO[C@H]1C=CC=C[C@@H]1Br,55.5 ± 0.9
C=C(N)C#CCCl>>C=C=C(Cl)C(=C)N,54.6 ± 0.5
C=C(N)C#CCCl>>C=C=C=C(N)CCl,58.4 ± 0.5
C=C(N)C#CCCl>>CC(N)=C=C=CCl,60.9 ± 0.5
C=C(N)C#CCCl>>C=C([NH3+])[C-]=C=CCl,63.8 ± 0.5
C=C(N)C#CCCl>>CC(=N)C#CCCl,64.6 ± 0.5
[BH3-][NH+]=C=NC[Si](C)(C)C>>BN/C=N/C[Si](C)(C)C,16.2 ± 0.7
O=CCOCOCCCl>>C=CO.O=COCCCl,58.2 ± 0.6
O=CCOCOCCCl>>C=COCOCC=O.Cl,67.7 ± 0.6
O=CCOCOCCCl>>O/C=C/OCOCCCl,75.1 ± 0.6
O=CCOCOCCCl>>C=CCl.O=CCOCO,75.8 ± 0.7
C[Si](C)(C)COCOCCN>>[CH2-][O+](COCCN)[Si](C)(C)C,69.1 ± 0.8
C[Si](C)(C)COCOCCN>>C[Si]1(C)CCOC1.NCCO,87.2 ± 0.8
C[Si](C)(C)COCOCCN>>COCCN.C[Si](C)(C)C=O,90.5 ± 2.1
C[Si](C)(C)COCOCCN>>COCOC(CN)[Si](C)(C)C,96.1 ± 0.8
C[Si](C)(C)COCOCCN>>C=N.[CH2-][OH+]COC[Si](C)(C)C,98.6 ± 0.8
C[Si](C)(C)COCOCCN>>C.C=[Si](C)COCOCCN,101.8 ± 0.8
C[Si](C)(C)COCOCCN>>C.C[Si](C)=COCOCCN,102.3 ± 0.8
C[Si](C)(C)COCOCCN>>C=N.COCOC[Si](C)(C)C,113.6 ± 0.8